Calculated reaction energies (gas phase, no zero-point energy; products apart; closed-shell steps only; from a machine-learned potential)

**CC1CCSC(=O)C1**
- CC(C=C=O)CCS: energy change +122 ± 2 kJ/mol
- CC1C=C(O)SCC1: energy change +64 ± 2 kJ/mol
- CC(CC=O)CC=S: energy change +122 ± 2 kJ/mol
- C=CC(C)CC(O)=S: energy change +87 ± 2 kJ/mol
- C=CC(C)CC(=O)S: energy change +78 ± 2 kJ/mol
- C[C@H]1CC(=O)[C@@H](S)C1: energy change +25 ± 2 kJ/mol
- C[C@H]1CC(=O)S[C@@H]1C: energy change -20 ± 2 kJ/mol
- CC1CCSC1.[C-]#[O+]: energy change +46 ± 2 kJ/mol

**CCOCC(O)O**
- CCOCC=O.O: energy change +54 ± 1 kJ/mol
- C=C.OCC(O)O: energy change +69 ± 1 kJ/mol
- CCO/C=C/O.O: energy change +88 ± 1 kJ/mol
- CCOCC(=O)O.[H][H]: energy change +48 ± 1 kJ/mol
- C=C(O)O.CCO: energy change +58 ± 1 kJ/mol